Easiest computed reactions found for SCS, by partner (electronic energies, gas phase; relative to separate molecules; products apart, ions in contact; closed-shell steps only; machine-learned potential)

- ozone → O=[S+]CS.[O-]O (barrier 10.6 ± 0.5 kcal/mol, reaction energy -48.3 ± 2.1 kcal/mol)
- formonitrile oxide → O/N=C\SCS (barrier 17.8 ± 0.4 kcal/mol, reaction energy -34.3 ± 0.4 kcal/mol)
- hydroxyborane → [OH2+][BH2-]SCS (barrier 19.3 ± 0.4 kcal/mol, reaction energy -1.8 ± 0.3 kcal/mol)
- methylborane → C.SC1[BH2-][SH+]1 (barrier 31.3 ± 0.4 kcal/mol, reaction energy -12.2 ± 0.3 kcal/mol)
- 2-methoxybutadiene → CO/C(C)=C/CSCS (barrier 31.9 ± 0.6 kcal/mol, reaction energy -19.9 ± 0.6 kcal/mol)
- pyrrole → SCSC1C=CCN1 (barrier 35.2 ± 0.6 kcal/mol, reaction energy 2.8 ± 0.6 kcal/mol)
- furan → SCSC1C=CCO1 (barrier 37.5 ± 0.6 kcal/mol, reaction energy -5.1 ± 0.6 kcal/mol)
- aniline → NC1(SCS)C=CCC=C1 (barrier 39.5 ± 0.7 kcal/mol, reaction energy 15.1 ± 0.7 kcal/mol)
- 1-methoxybutadiene → COC/C=C\CSCS (barrier 39.9 ± 0.6 kcal/mol, reaction energy -13.0 ± 0.6 kcal/mol)
- dimethylamine → CN(C)CS.S (barrier 58.8 ± 0.4 kcal/mol, reaction energy -3.4 ± 0.4 kcal/mol)